[2+2] cycloaddition, calculated barrier and reaction energy (electronic energies, gas phase; relative to separate molecules; closed-shell steps only; from a machine-learned potential)

(barrier, reaction energy; kcal/mol)
- CCC1C2=C1C2.FC1=C(Cl)S1 → CCC1C23CC12C1(F)[C-](Cl)[S+]13: -1.8 ± 0.8, -67.3 ± 0.8
- C=C=CC(=N)Cl.NC1=NC=C=C1 → C=C=C[C@@]1(Cl)N[C@@H]2C1=CN=C2N: 18.8 ± 2.2, -49.6 ± 2.2
- C=COC.O=C=O → COC1CC(=O)O1: 39.8 ± 0.3, 8.9 ± 0.3
- C=P.O=C=O → O=C1OCP1: 50.8 ± 0.4, 11.8 ± 0.3
- C=CC(=C)OC.O=C=O → C=C(OC)C1COC1=O: 56.5 ± 0.4, 15.7 ± 0.4
- O=C=O.O=[N+]([O-])O → O=C1O[N+]([O-])(O)O1: 63.2 ± 0.5, 61.0 ± 0.5